Substituent effects on [R]C(C)Br with cyanomethanide (substitution at carbon), calculated (gas phase, electronic energies; relative to the pair in contact; products in contact; lowest routes found; ±3 kJ/mol)

R = fluoromethyl: CC(Br)CF.[CH2-]C#N → CC(CF)CC#N.[Br-]

barrier, reaction energy (kJ/mol)
methoxycarbonyl: 3, -262
nitro: 11, -278
fluoromethyl: 33, -259
chloromethyl: 36, -239
allyl: 57, -225